Reactions found by calculation (gas phase, no zero-point energy; products apart; closed-shell steps only)

reactant: CC/[C:1](NO)=C(\Cl)[O:2][CH2:3][SH:4]
product: CC[CH:1](NO)C(Cl)=[O:2].[CH2:3]=[S:4]
bonds: broken O2-C3, S4-H5; formed C1-H5
barrier: 31.5 ± 0.7 kcal/mol
reaction energy: -0.6 ± 0.7 kcal/mol

reactant: CC/C(NO)=C(\Cl)[O:1][CH2:2][SH:3]
product: CC/C(NO)=C(\Cl)[OH:1].[CH2:2]=[S:3]
bonds: broken O1-C2, S3-H4; formed O1-H4
barrier: 49.6 ± 0.7 kcal/mol
reaction energy: +17.4 ± 0.7 kcal/mol

reactant: C[C:1]12BCCC1=C[NH:2]2
product: C[C:1]1=C(C=[NH:2])CCB1
bonds: broken C1-N2
barrier: 21.6 ± 0.6 kcal/mol
reaction energy: -39.0 ± 0.6 kcal/mol

reactant: C[C:1]12C(=C[NH:3]1)CC[BH:2]2
product: C[C:1]1=C2C=[NH+:3][BH-:2]1CC2
bonds: broken C1-N3; formed B2-N3
barrier: 41.4 ± 2.1 kcal/mol
reaction energy: +18.7 ± 0.6 kcal/mol

reactant: C[C:1]12C(=[CH:3][NH:4]1)CC[BH:2]2
product: C[C:1]1=C2CC[BH:2][N:4]1[CH2:3]2
bonds: broken C1-B2, N4-H5; formed B2-N4, C3-H5
barrier: 70.2 ± 0.6 kcal/mol
reaction energy: +21.2 ± 0.6 kcal/mol

reactant: B1CCC2=C[NH:3][C:2]12[CH3:1]
product: B1CCC2=[C:2]1[N:3]=C2.[CH4:1]
bonds: broken C1-C2, N3-H4; formed C1-H4
barrier: 76.8 ± 2.1 kcal/mol
reaction energy: +35.5 ± 0.7 kcal/mol

reactant: CNNC(C[SH:3])[CH:1]=[S:2]
product: CNN[C@@H]1C[S:3][C@@H:1]1[SH:2]
bonds: broken S3-H4; formed C1-S3, S2-H4
barrier: 33.2 ± 0.6 kcal/mol
reaction energy: -3.6 ± 0.6 kcal/mol

reactant: CNN[CH:1](C=[S:2])CS
product: CNN/[C:1](=C/[SH:2])CS
bonds: broken C1-H3; formed S2-H3
barrier: 59.9 ± 0.6 kcal/mol
reaction energy: -5.3 ± 0.6 kcal/mol

reactant: CNN[CH:1](C=S)[CH2:2][SH:3]
product: CNN[CH:1](C=S)[S:3][CH3:2]
bonds: broken C1-C2, S3-H4; formed C1-S3, C2-H4
barrier: 78.1 ± 0.6 kcal/mol
reaction energy: +0.3 ± 0.6 kcal/mol

reactant: N#CCC1CC1=C1C=C[C:1](=[N+:2]([O-])[O-:3])C=C1
product: N#CCC1C[C-]1c1cc[c:1]([O:3][N:2]=O)cc1
bonds: broken C1-N2; formed C1-O3
barrier: 78.7 ± 2.3 kcal/mol
reaction energy: +18.8 ± 1.1 kcal/mol

reactant: C=N[C@@H:1]1C[C@@H](CC)[O:3][CH2:2]1
product: C=N[C:1](CC(CC)[OH:3])=[CH2:2]
bonds: broken C1-H4, C2-O3; formed O3-H4
barrier: 91.6 ± 0.6 kcal/mol
reaction energy: +7.1 ± 0.6 kcal/mol

reactant: C=N[C@H]1C[C@H:3](CC)[O:2][CH2:1]1
product: C=NC(C[CH2:3]CC)[CH:1]=[O:2]
bonds: broken C1-H4, O2-C3; formed C3-H4
barrier: 93.9 ± 2.1 kcal/mol
reaction energy: +1.9 ± 0.6 kcal/mol

reactant: CS[N:1]([CH3:2])[NH:3]C(C)C
product: CC(C)[NH2:3].CS[N:1]=[CH2:2]
bonds: broken N1-N3, C2-H4; formed N3-H4
barrier: 70.5 ± 0.6 kcal/mol
reaction energy: -4.8 ± 0.6 kcal/mol

reactant: CS[N:1](C)[NH:2][CH:3](C)C
product: CS[NH:1]C.C[C:3](C)=[NH:2]
bonds: broken N1-N2, C3-H4; formed N1-H4
barrier: 74.2 ± 0.7 kcal/mol
reaction energy: -6.9 ± 0.6 kcal/mol

reactant: CSN(C)[NH:1][CH:2](C)[CH3:3]
product: CSN(C)/[N:1]=[CH:2]/C.[CH4:3]
bonds: broken N1-H4, C2-C3; formed C3-H4
barrier: 89.3 ± 2.1 kcal/mol
reaction energy: +14.8 ± 0.6 kcal/mol

reactant: CSN(C)[NH:1][CH:2](C)[CH3:3]
product: CSN(C)/[N:1]=[CH:2]\C.[CH4:3]
bonds: broken N1-H4, C2-C3; formed C3-H4
barrier: 100.0 ± 0.6 kcal/mol
reaction energy: +13.2 ± 0.6 kcal/mol